Lowest calculated barriers found (gas phase, electronic energies; products apart; machine-learned potential, ±2 kJ/mol)

From C=CC(F)N(C)[SiH3]
- C=C/C=N/C.F[SiH3]: reaction energy -52 kJ/mol, barrier 111 kJ/mol
- C/C=C/F.CN=[SiH2]: reaction energy 181 kJ/mol, barrier 279 kJ/mol
- CN1[SiH2]C=CC1F.[H][H]: reaction energy 33 kJ/mol, barrier 285 kJ/mol
- C=C/C=N/[SiH3].CF: reaction energy 80 kJ/mol, barrier 371 kJ/mol